Lowest calculated barriers found (gas phase, no zero-point energy; reactants and products apart; closed-shell steps only; ±3 kJ/mol)

# C=C/C=C\S(C)(=O)=O.F
- C=CC(F)C=S(C)(=O)O: reaction energy 129 kJ/mol   barrier 152 kJ/mol  (addition)
- C=CC(F)CS(C)(=O)=O: reaction energy -56 kJ/mol   barrier 197 kJ/mol  (addition)
- C=CCC(F)S(C)(=O)=O: reaction energy -39 kJ/mol   barrier 246 kJ/mol  (addition)


# C=C/C=C\OC(F)(F)F.F
- CC(F)/C=C\OC(F)(F)F: reaction energy -48 kJ/mol   barrier 199 kJ/mol  (addition)
- C=CCC(F)OC(F)(F)F: reaction energy -63 kJ/mol   barrier 203 kJ/mol  (addition)
- FCC/C=C\OC(F)(F)F: reaction energy -39 kJ/mol   barrier 217 kJ/mol  (addition)
- C/C=C\C(F)OC(F)(F)F: reaction energy -57 kJ/mol   barrier 219 kJ/mol  (addition)
- C=CC(F)COC(F)(F)F: reaction energy -35 kJ/mol   barrier 224 kJ/mol  (addition)
- FC/C=C\COC(F)(F)F: reaction energy -23 kJ/mol   barrier 254 kJ/mol  (addition)


# C=C/C=C/C(F)(F)F.F
- C=CC(F)CC(F)(F)F: reaction energy -43 kJ/mol   barrier 206 kJ/mol  (addition)
- FCC/C=C/C(F)(F)F: reaction energy -37 kJ/mol   barrier 217 kJ/mol  (addition)
- C=CCC(F)C(F)(F)F: reaction energy -33 kJ/mol   barrier 239 kJ/mol  (addition)
- FC/C=C/CC(F)(F)F: reaction energy -44 kJ/mol   barrier 274 kJ/mol  (addition)


# C=C/C=C/C(C)(C)C.F
- C=CCC(F)C(C)(C)C: reaction energy -42 kJ/mol   barrier 194 kJ/mol  (addition)
- C/C=C\C(F)C(C)(C)C: reaction energy -46 kJ/mol   barrier 198 kJ/mol  (addition)
- CC(C)(C)C/C=C\CF: reaction energy -28 kJ/mol   barrier 228 kJ/mol  (addition)


# C=C/C=C\F.F
- C=CCC(F)F: reaction energy -75 kJ/mol   barrier 205 kJ/mol  (addition)
- C/C=C\C(F)F: reaction energy -70 kJ/mol   barrier 215 kJ/mol  (addition)
- FC/C=C\CF: reaction energy -22 kJ/mol   barrier 257 kJ/mol  (addition)
- FC/C=C/CF: reaction energy -33 kJ/mol   barrier 294 kJ/mol  (addition)


# C=C/C=C/C(=O)OC.F
- C=CC(F)/C=C(\O)OC: reaction energy 72 kJ/mol   barrier 125 kJ/mol  (addition)
- C=C/C=C/C(=O)F.CO: reaction energy 43 kJ/mol   barrier 165 kJ/mol
- C=CC(F)CC(=O)OC: reaction energy -32 kJ/mol   barrier 203 kJ/mol  (addition)
- COC(=O)/C=C/C(C)F: reaction energy -48 kJ/mol   barrier 206 kJ/mol  (addition)
- COC(=O)/C=C/CCF: reaction energy -34 kJ/mol   barrier 216 kJ/mol  (addition)
- COC(=O)C/C=C\CF: reaction energy -17 kJ/mol   barrier 219 kJ/mol  (addition)
- C/C=C/C(F)C(=O)OC: reaction energy -20 kJ/mol   barrier 277 kJ/mol  (addition)


# C=C/C=C\C(F)(F)F.F
- FC/C=C\CC(F)(F)F: reaction energy -47 kJ/mol   barrier 237 kJ/mol  (addition)
- C=CCC(F)C(F)(F)F: reaction energy -43 kJ/mol   barrier 249 kJ/mol  (addition)
- C/C=C\C(F)C(F)(F)F: reaction energy -42 kJ/mol   barrier 258 kJ/mol  (addition)
- FC/C=C/CC(F)(F)F: reaction energy -53 kJ/mol   barrier 274 kJ/mol  (addition)


# C=C/C=C\OC.F
- C=CCC(F)OC: reaction energy -69 kJ/mol   barrier 150 kJ/mol  (addition)
- CO/C=C\C(C)F: reaction energy -50 kJ/mol   barrier 188 kJ/mol  (addition)
- COC/C=C\CF: reaction energy -13 kJ/mol   barrier 249 kJ/mol  (addition)
- COC/C=C/CF: reaction energy -21 kJ/mol   barrier 286 kJ/mol  (addition)